Calculated reaction path (electronic energies, gas phase; from a machine-learned potential, ±1.2 kJ/mol)

OC1=CCC=C=C1 → C#C/C=C(/O)C=C (ring opening)

13
reactant, positions in Å
O 0.78 1.34 -1.96
C 0.29 0.70 -0.86
C 0.48 -0.59 -0.55
C -0.11 -1.23 0.70
C -0.41 -0.15 1.72
C -0.82 0.99 1.18
C -0.72 1.44 -0.08
H 1.32 0.73 -2.46
H 1.04 -1.23 -1.22
H -0.96 -1.86 0.43
H 0.63 -1.90 1.15
H -0.08 -0.25 2.74
H -1.44 2.05 -0.60

13
transition state, 101 kJ/mol above the reactant
O 0.70 1.23 -2.03
C 0.33 0.70 -0.84
C 0.36 -0.69 -0.64
C 0.19 -1.33 0.59
C -0.87 -0.11 1.78
C -0.88 1.00 1.18
C -0.46 1.52 -0.02
H 1.18 0.57 -2.54
H 0.30 -1.28 -1.55
H -0.09 -2.38 0.56
H 0.88 -1.09 1.39
H -0.77 -0.50 2.78
H -0.88 2.40 -0.48

13
product, -44 kJ/mol relative to the reactant
O 0.49 1.20 -2.06
C 0.15 0.57 -0.90
C 0.34 -0.88 -0.88
C 0.71 -1.59 0.18
C -1.28 0.51 2.40
C -0.85 0.86 1.32
C -0.37 1.34 0.08
H 1.00 0.60 -2.61
H 0.18 -1.38 -1.83
H 0.82 -2.66 0.11
H 0.89 -1.13 1.14
H -1.65 0.19 3.34
H -0.44 2.40 -0.10

Bond lengths, start to saddle to product (Å; atoms in order): C4–C5 1.51, 2.00, 3.64